Loss of propene: 6 computed examples (gas phase, electronic energies; closed-shell steps only; from a machine-learned potential)

barrier in kJ/mol
C=CCOC(O)F>>C=CC.O=C(O)F  215 ± 2
C/C=C/CS>>C=CC.C=S  235 ± 8
BC(C)/C(F)=C\CC(C)C>>B[C@H](C)[C@H](F)C=C.C=CC  270 ± 3
C=C(C)C(S)(S)OC>>C=CC.COC(=S)S  317 ± 3
C=CC[C@H](O)O[C@H](C)O>>C=CC.CC(O)OC=O  335 ± 2
C/C=C/CNCOC>>C=CC.C=NCOC  447 ± 2